Calculated reactions, lowest barriers found (gas phase, electronic energies; reactants and products apart; closed-shell steps only; from a machine-learned potential)

reaction, barrier, reaction energy (kJ/mol)
C=C(O)C=S.FC1ONC1=S -> C[C@](O)(C=S)SC1=NO[C@@H]1F | 103 ± 3 | -67 ± 3
CP(C)CC(F)CF -> CP(C)/C=C/CF.F | 256 ± 2 | +58 ± 2
CP(C)CC(F)CF -> CP(C)C/C=C\F.F | 269 ± 2 | +50 ± 2
CP(C)CC(F)CF -> CP(C)C/C=C/F.F | 273 ± 2 | +55 ± 2
CP(C)CC(F)CF -> C=CCF.CP(C)F | 276 ± 2 | +9 ± 2
CP(C)CC(F)CF -> C=C(F)CP(C)C.F | 282 ± 2 | +38 ± 2
CP(C)CC(F)CF -> CP(C)C(CF)CF | 322 ± 2 | +12 ± 2
CP(C)CC(F)CF -> CP(C)[C@H]1C[C@H]1F.F | 360 ± 2 | +89 ± 2
CC(S)(C=O)C(N)=C=O -> C[C@]1(C=O)S[C@]1(N)C=O | 137 ± 3 | -46 ± 3
CC(S)(C=O)C(N)=C=O -> C[C@]1(C=O)S[C@@]1(N)[C]O | 186 ± 3 | +162 ± 3
CC(S)(C=O)C(N)=C=O -> C[C@]1(S)C(=N)C(=O)[C@H]1O | 198 ± 3 | +8 ± 3
CC(S)(C=O)C(N)=C=O -> C/C(S)=C/O.N=C=C=O | 227 ± 3 | +199 ± 3
CC(S)(C=O)C(N)=C=O -> CC(=C=O)C(N)=C=O.S | 260 ± 9 | +95 ± 3
CC(S)(C=O)C(N)=C=O -> C=O.CC(=S)C(N)=C=O | 295 ± 3 | +73 ± 3
CC(S)(C=O)C(N)=C=O -> CC(=S)C=O.NC=C=O | 386 ± 3 | +99 ± 3
NCC(O)(F)S.NCC1=C(N=S)OO1 -> NC[C@]1(S[C@@](O)(F)CN)OO/C1=N/S | 47 ± 9 | -156 ± 9
NCC(O)(F)S.NCC1=C(N=S)OO1 -> NCC1=C(NSNCC(O)(F)S)OO1 | 135 ± 9 | -82 ± 9
NCC(O)(F)S.NCC1=C(N=S)OO1 -> NC[C@H]1OO/C1=N/SO[C@@](F)(S)CN | 161 ± 9 | -110 ± 9